Isomers by computed energy, kcal/mol (gas phase, no zero-point energy; best shapes found; ±0.6 kcal/mol)

isomer,energy
CC1=NC(C)C(=N)C1,0
CC(C)=NC(C)C#N,5
CC/N=C(/C)CC#N,8
C=CC(=N)CC(C)=N,17
C=C1C[C@]2(N)[C@H](C)N12,45

isomer,energy
CC[C@](C)(ONC=O)[C@@H](C)Br,0
CC[C@]1(C)ON[C@H](O)[C@]1(C)Br,3
CC[C@](C)(ON)[C@@](C)(Br)C=O,13

isomer,energy
COC(S)CC(=N)CF,0
COC(S)C/C(N)=C\F,6
COC(CS)/C(N)=C\F,8